Computed activation energies (gas phase, no zero-point energy; relative to separate molecules; machine-learned potential, ±0.9 kcal/mol)

Start: CC(=O)C1CS1.c1ccncc1

| product | barrier (kcal/mol) |
|---|---|
| C[C@@]1([C@@H]2CS2)O[C@@H]2C=C[C@H]1C=N2 | 38.6 |
| C[C@@]1([C@@H]2CS2)O[C@@H]2C=C[C@H]1N=C2 | 40.8 |
| C/C(OC1C=CC=NC1)=C1/CS1 | 65.3 |
| CC(=O)[C@@H]1S[C@H]1[C@H]1C=CCC=N1 | 66.0 |
| C/C(OC1C=NC=CC1)=C1/CS1 | 66.8 |
| C/C(OC1C=NC=CC1)=C1\CS1 | 67.2 |
| CC(=O)[C@@H]1S[C@H]1[C@@H]1C=CCC=N1 | 71.3 |